Calculated reaction path (gas phase, electronic energies; ±0.5 kcal/mol)

CSCC([SiH3])C#N → CSCC=C=N[SiH3] ([1,3] shift of a group)

16
reactant, positions in Å
C -0.99 -0.16 -0.34
C 0.35 -0.53 0.32
C 0.23 -0.66 1.76
N 0.15 -0.82 2.91
S -1.73 1.39 0.22
C -0.49 2.55 -0.36
Si 1.02 -2.16 -0.39
H -0.86 -0.12 -1.42
H -1.74 -0.92 -0.12
H 1.09 0.24 0.11
H -0.32 2.45 -1.44
H -0.88 3.55 -0.17
H 0.45 2.45 0.17
H 2.31 -2.48 0.23
H 1.18 -1.97 -1.85
H 0.03 -3.22 -0.13

16
transition state, 53.1 kcal/mol above the reactant
C -0.87 0.13 -0.46
C 0.31 -0.21 0.40
C 0.16 -0.97 1.53
N 0.21 -1.90 2.29
S -1.69 1.71 -0.11
C -0.39 2.83 -0.65
Si 0.76 -2.51 0.29
H -0.57 0.13 -1.51
H -1.65 -0.63 -0.35
H 1.20 0.40 0.36
H -0.15 2.66 -1.69
H -0.78 3.84 -0.54
H 0.50 2.73 -0.03
H 2.22 -2.40 0.41
H 0.29 -2.38 -1.11
H 0.25 -3.83 0.68

16
product, 10.7 kcal/mol relative to the reactant
C -1.09 0.63 -0.71
C 0.30 0.20 -0.36
C 0.55 -0.92 0.29
N 0.76 -1.93 0.92
S -1.83 1.85 0.43
C -0.65 3.19 0.22
Si 1.12 -3.55 0.38
H -1.12 1.04 -1.71
H -1.78 -0.22 -0.68
H 1.14 0.84 -0.59
H -0.59 3.50 -0.82
H -1.00 4.02 0.82
H 0.34 2.89 0.57
H 2.45 -3.89 0.90
H 1.11 -3.63 -1.09
H 0.10 -4.44 0.95

Changing bonds at start, saddle and product (Å; atoms numbered as listed): C2–Si7 1.90, 2.35, 3.91; N4–Si7 3.66, 2.16, 1.74